Easiest reactions found, calculated (gas phase, no zero-point energy; closed-shell steps only; ±0.7 kcal/mol)

{
 "reactant": "CC[C@@H]1CC(=N)C[C@H]1C",
 "reactions_kcal_mol": [
  {
   "product": "CCC(CC#N)C(C)C",
   "barrier": 94.9,
   "reaction_energy": 0.4
  },
  {
   "product": "CC[C@H](C)[C@H](C)CC#N",
   "barrier": 97.2,
   "reaction_energy": 0.3
  }
 ]
}